Loss of propene, calculated barrier and reaction energy (gas phase, no zero-point energy; products apart; closed-shell steps only)

barrier, reaction energy in eV
- CC(C)CN=C=[NH+][B-](F)(F)F → C=CC.C=N/C=[NH+]\[B-](F)(F)F: 2.48 ± 0.03, 1.38 ± 0.03
- CCCOC(N)ON → C=CC.NOC(N)O: 3.13 ± 0.02, 0.60 ± 0.02
- CC(C)C(=O)C(C)O → C=CC.CC(O)C=O: 3.58 ± 0.01, 1.35 ± 0.01
- CCCN(C)/C=C\F → C/N=C/CF.C=CC: 2.47 ± 0.03, 0.60 ± 0.02
- C=C(C)C(N)(Cl)CC → C=CC.CCC(=N)Cl: 4.68 ± 0.02, 0.86 ± 0.02
- C#C/C(=C(/C)CC)C(C)C → C=C=C=C(C)CC.C=CC: 2.84 ± 0.02, 1.43 ± 0.02